Calculated reaction path (gas phase, no zero-point energy; from a machine-learned potential, ±0.6 kcal/mol)

FC(F)CPc1ccco1 → FC(F)CP1[C@H]2C=CO[C@H]21

Reactant (Å):
P -0.116 1.789 -0.370
C -0.512 0.819 -1.900
C -0.099 0.517 0.909
C 0.872 -0.159 1.580
C 0.208 -0.989 2.535
C -1.117 -0.758 2.372
O -1.328 0.163 1.397
C 0.381 -0.345 -2.228
F 0.148 -1.386 -1.391
F 0.111 -0.792 -3.488
H 1.288 1.808 -0.526
H -0.472 1.525 -2.731
H -1.539 0.463 -1.823
H 1.930 -0.085 1.401
H 0.655 -1.668 3.239
H -1.996 -1.149 2.848
H 1.445 -0.109 -2.185

Transition state (Å), 52.2 kcal/mol above it:
P 0.368 1.676 -0.266
C -0.610 1.017 -1.706
C 0.299 0.126 0.796
C 1.011 -0.070 2.009
C 0.195 -0.836 2.853
C -0.923 -1.149 2.130
O -0.890 -0.608 0.894
C 0.184 0.240 -2.717
F 0.626 -0.935 -2.172
F -0.600 -0.108 -3.776
H 0.953 -0.152 -0.106
H -0.998 1.904 -2.211
H -1.461 0.414 -1.389
H 2.002 0.304 2.202
H 0.413 -1.167 3.853
H -1.763 -1.785 2.342
H 1.054 0.772 -3.099

Product (Å), at 16.6 kcal/mol:
P -0.840 0.900 0.012
C -0.217 0.839 -1.750
C -0.885 -0.953 0.312
C 0.305 -0.297 0.925
C -0.040 -0.327 2.365
C -1.202 -0.977 2.502
O -1.725 -1.446 1.328
C 1.274 0.888 -1.928
F 1.823 -0.335 -1.670
F 1.584 1.179 -3.221
H -0.833 -1.600 -0.549
H -0.626 1.731 -2.225
H -0.598 -0.028 -2.292
H 1.314 -0.463 0.580
H 0.532 0.114 3.161
H -1.783 -1.198 3.380
H 1.776 1.617 -1.293

Changing bonds at start, saddle and product (Å; atoms numbered as listed): P1–H11 1.41, 1.93, 2.56; P1–C4 2.93, 2.94, 1.89; C3–H11 2.38, 1.15, 1.08


CC#CPCC(C)=O → CC1=C=PCC(C)O1

Reactant (Å):
P 1.448 -1.231 0.774
C -0.331 -1.565 1.204
C 1.349 0.465 0.319
C 1.291 1.657 0.108
C 1.189 3.085 -0.159
C -1.311 -0.902 0.275
C -1.458 -1.460 -1.122
O -1.951 0.063 0.630
H 1.415 -1.762 -0.535
H -0.498 -1.203 2.217
H -0.440 -2.651 1.184
H 2.067 3.614 0.205
H 0.310 3.493 0.337
H 1.092 3.267 -1.229
H -0.802 -2.306 -1.313
H -1.247 -0.669 -1.839
H -2.494 -1.766 -1.261

Transition state (Å), 53.0 kcal/mol above it:
P 1.867 -1.094 0.378
C 0.130 -1.279 1.107
C 1.904 0.622 0.377
C 0.774 1.260 0.112
C 0.389 2.695 0.151
C -0.387 -0.804 -0.192
C -1.393 -1.562 -0.998
O -0.367 0.503 -0.433
H 0.953 -1.239 -0.888
H -0.007 -0.603 1.945
H -0.151 -2.304 1.325
H 1.240 3.278 0.488
H -0.450 2.853 0.829
H 0.085 3.038 -0.838
H -1.177 -2.627 -0.977
H -1.398 -1.207 -2.025
H -2.385 -1.403 -0.570

Product (Å), at 19.0 kcal/mol:
P 2.244 -1.004 0.726
C 0.402 -1.353 0.796
C 2.004 0.559 0.208
C 0.843 1.171 -0.091
C 0.454 2.562 0.264
C -0.174 -0.930 -0.556
C -1.634 -1.296 -0.720
O -0.124 0.505 -0.767
H 0.418 -1.395 -1.351
H -0.096 -0.828 1.612
H 0.234 -2.425 0.918
H 1.269 3.062 0.778
H -0.435 2.547 0.896
H 0.207 3.120 -0.640
H -1.747 -2.379 -0.703
H -2.012 -0.919 -1.668
H -2.225 -0.868 0.088

Bond lengths, start to saddle to product (Å; atoms in order): P1–H9 1.41, 1.57, 2.79; C4–O8 3.65, 1.47, 1.36; C6–H9 2.97, 1.57, 1.09